Computed reactant, transition state and product (gas phase, no zero-point energy; ±6 kJ/mol)

C[C@H]1C[C@@H]1[C@H](C)CF → C/C=C/CC(C)CF

Start (Å)
C -0.13 -1.75 1.13
C 0.46 -0.35 1.23
C -0.39 0.51 2.15
F -1.67 0.65 1.63
C 0.65 0.35 -0.10
C 1.17 -0.35 -1.32
C -0.25 0.14 -1.28
C -0.67 1.32 -2.11
H -0.12 -2.23 2.11
H 0.44 -2.38 0.46
H -1.16 -1.72 0.79
H 1.44 -0.42 1.72
H -0.49 0.06 3.14
H 0.03 1.51 2.25
H 1.01 1.37 0.01
H 1.35 -1.41 -1.27
H 1.87 0.19 -1.95
H -1.00 -0.63 -1.16
H -1.53 1.82 -1.68
H -0.93 1.01 -3.13
H 0.14 2.04 -2.18

Saddle point (Å), 297 kJ/mol above the start
C -0.57 -1.83 1.63
C 0.15 -0.48 1.48
C 0.07 0.30 2.78
F -1.26 0.63 3.05
C -0.39 0.29 0.32
C 0.30 0.30 -0.98
C -0.27 0.53 -2.26
C 0.59 0.81 -3.45
H -0.15 -2.42 2.44
H -0.49 -2.40 0.71
H -1.63 -1.66 1.83
H 1.21 -0.68 1.31
H 0.43 -0.28 3.62
H 0.62 1.24 2.71
H -1.34 0.78 0.40
H 1.27 -0.21 -0.98
H 0.55 1.35 -0.53
H -1.32 0.79 -2.32
H 0.62 1.88 -3.70
H 0.22 0.29 -4.34
H 1.62 0.49 -3.28

Product (Å), -32 kJ/mol from the start
C -0.42 -1.47 1.16
C 0.33 -0.18 1.45
C -0.01 0.34 2.83
F -1.37 0.65 2.91
C 0.06 0.89 0.39
C 0.53 0.49 -0.97
C -0.25 0.40 -2.05
C 0.22 0.01 -3.41
H -0.19 -2.24 1.90
H -0.16 -1.86 0.18
H -1.50 -1.30 1.18
H 1.40 -0.39 1.47
H 0.20 -0.40 3.60
H 0.54 1.26 3.06
H -1.01 1.11 0.37
H 1.59 0.26 -1.07
H 0.57 1.81 0.69
H -1.31 0.63 -1.94
H 0.03 0.80 -4.14
H -0.30 -0.89 -3.76
H 1.29 -0.20 -3.41

Bond lengths, start to saddle to product (Å; atoms in order): C5–C7 1.50, 2.60, 2.51; C6–H17 1.08, 1.16, 2.13; C5–H17 2.22, 1.65, 1.09